Calculated reaction energies (gas phase, electronic energies; ±0.02 eV)

{"reactant": "C/[O+]=C(/O)CCCl", "reactions_ev": [{"product": "C[OH+]C(=O)CCCl", "reaction_energy": 0.58, "type": "[1,3] hydrogen shift"}]}